Isomers, calculated energies in kcal/mol (gas phase, electronic energies; best shapes found; machine-learned potential, ±0.7 kcal/mol)

C[C@H]1O[Si@@H]2CO[C@@H]3OC=C1[C@@H]32 < CC1=C2CO[C@H]3OC[Si@@H](O1)[C@@H]23 < C/C1=C(C=O)/C=C\OC[SiH2]O1 < CC(=O)C1=CO[C@H]2OC[SiH2][C@@H]12 < CC(=O)C1=CO[C@H]2[OH+]C[SiH-][C@@H]12
0.0, 1.6, 17.7, 20.9, 86.2

---

CC/C=C\C(N)=C(\C)C(=O)O < CCC=C=C(N)C(C)=C(O)O < CCC=C=C([NH3+])/C(C)=C(/[O-])O
0.0, 34.9, 57.5

---

C/C=C\N=C1/COC(C)C1 < C=C/C=N\[C@H]1CO[C@@H](C)C1 < CC1C/C=N\C=C\CCO1 < C=C/C=N\C(/C=C/C)CO < CC1CC/C=C\N=C\CO1 < C=C/C=N\C(CO)CC=C < C/C=C\N1[C@H]2O[C@@H](C)C[C@H]21 < C=C=C/N=C\CC(C)OC
0.0, 7.2, 15.3, 15.5, 16.1, 17.0, 19.1, 40.5

---

CC(C)=C(P)OBF < BO/C(=P\F)C(C)C < BOC(PF)=C(C)C < BOC(=P)C(C)(C)F
0.0, 28.6, 31.0, 50.8